Easiest reactions found, calculated (gas phase, no zero-point energy; reactants and products apart; closed-shell steps only)

**CC/C(Cl)=C(/CS)PC**
  C=C(PC)C(S)(Cl)CC   Ea = 2.36 ± 0.03 eV   ΔE 0.25 ± 0.03 eV
  CC[C@@H](Cl)[C@]1(PC)CS1   Ea = 2.57 ± 0.03 eV   ΔE 0.00 ± 0.03 eV
  CC=C=C(CS)PC.Cl   Ea = 2.65 ± 0.03 eV   ΔE 1.34 ± 0.03 eV
  C.C/C=C(/Cl)C(=P)CS   Ea = 3.39 ± 0.03 eV   ΔE 1.13 ± 0.03 eV
  CCC(Cl)=C=PC.[CH2-][SH2+]   Ea = 4.13 ± 0.03 eV   ΔE 4.24 ± 0.03 eV
**C[C@@H]1NC[C@H]1C(=O)C#N**
  C/C=N\C/C=C(\O)C#N   Ea = 1.45 ± 0.03 eV   ΔE -0.27 ± 0.03 eV
  C/C=[NH+]/C/C=C(/[O-])C#N   Ea = 1.67 ± 0.03 eV   ΔE 0.81 ± 0.03 eV
  C/C=C/C(=O)C#N.C=N   Ea = 1.89 ± 0.03 eV   ΔE 0.50 ± 0.03 eV
  C[C@H]1[C@H]2CN1C(=N)C2=O   Ea = 3.19 ± 0.03 eV   ΔE 0.56 ± 0.03 eV
  CC1NC/C1=C(/O)C#N   Ea = 3.20 ± 0.03 eV   ΔE 0.37 ± 0.03 eV
  C.N#CC(=O)C1C=NC1   Ea = 3.93 ± 0.09 eV   ΔE 0.92 ± 0.03 eV
**CCC(SC(N)=O)N(C)OC**
  CCC(SC(=N)O)N(C)OC   Ea = 2.29 ± 0.03 eV   ΔE 0.83 ± 0.03 eV
  CCC(S)N(C)OC.N=C=O   Ea = 2.39 ± 0.03 eV   ΔE 0.91 ± 0.03 eV
  CC/C(=N\C)SC(N)=O.CO   Ea = 2.66 ± 0.03 eV   ΔE -0.61 ± 0.03 eV
  C=NC(CC)SC(N)=O.CO   Ea = 2.69 ± 0.03 eV   ΔE -0.61 ± 0.03 eV
**CC(O)BC(=O)F**
  CC(O)[BH-](F)C#[O+]   Ea = 0.17 ± 0.02 eV   ΔE -1.38 ± 0.02 eV
**C[C@@H]1[C@H](Cl)[C@@H]2NN12**
  C[C@H]1[N-][NH+]=C[C@H]1Cl   Ea = 1.64 ± 0.09 eV   ΔE -0.74 ± 0.02 eV
**C1O[C@@H]2C[C@@H]2S1**
  CC1=CSCO1   Ea = 2.69 ± 0.02 eV   ΔE -0.72 ± 0.02 eV
  C=C1CSCO1   Ea = 2.76 ± 0.02 eV   ΔE -0.59 ± 0.02 eV
  S=CCC1CO1   Ea = 2.81 ± 0.02 eV   ΔE 0.40 ± 0.02 eV
  CC1=COCS1   Ea = 2.89 ± 0.02 eV   ΔE -0.62 ± 0.02 eV
  C=C1COCS1   Ea = 2.98 ± 0.02 eV   ΔE -0.49 ± 0.02 eV
  OCSC1C=C1   Ea = 3.43 ± 0.02 eV   ΔE 1.36 ± 0.02 eV
  SCOC1C=C1   Ea = 3.57 ± 0.02 eV   ΔE 1.57 ± 0.02 eV
**CC(=O)C1(N=O)CO1**
  C=O.CC(=O)C#[N+][O-]   Ea = 1.13 ± 0.09 eV   ΔE 0.01 ± 0.02 eV
  CC(=O)C1=NOCO1   Ea = 1.46 ± 0.09 eV   ΔE -1.70 ± 0.02 eV
  C=C=O.O/N=C1/CO1   Ea = 2.36 ± 0.03 eV   ΔE 0.85 ± 0.02 eV
**C#CC(S)C=N.CNC/C=C\Cl**
  CNCC(C=C=C(S)C=N)CCl   Ea = 1.44 ± 0.04 eV   ΔE -1.53 ± 0.04 eV
  C=C([C@@H](S)C=N)[C@@H](Cl)/C=C/NC   Ea = 1.44 ± 0.04 eV   ΔE -2.03 ± 0.04 eV